Computed reactant, transition state and product (electronic energies, gas phase; ±0.4 kcal/mol)

COC(C)(O)S → COC(C)=S.O (loss of water)

Start (Å)
C -0.145 1.837 0.458
O -0.182 0.802 -0.513
C 0.107 -0.482 -0.047
C 0.111 -1.371 -1.271
O -0.839 -0.892 0.909
S 1.740 -0.627 0.771
H 0.877 2.001 0.800
H -0.784 1.606 1.309
H -0.509 2.729 -0.040
H 0.909 -1.079 -1.948
H 0.242 -2.408 -0.973
H -0.841 -1.253 -1.788
H -1.700 -0.829 0.484
H 1.294 -0.292 1.986

Saddle point (Å), 37.3 kcal/mol above the start
C 0.061 1.992 0.406
O -0.180 0.912 -0.498
C 0.224 -0.316 -0.124
C -0.009 -1.267 -1.266
O -0.789 -0.791 1.093
S 1.706 -0.537 0.860
H 1.127 2.125 0.564
H -0.430 1.805 1.359
H -0.372 2.864 -0.073
H 0.709 -1.031 -2.046
H 0.160 -2.291 -0.947
H -1.016 -1.141 -1.663
H -1.180 -1.642 0.859
H 0.271 -0.941 1.614

Product (Å), -3.5 kcal/mol from the start
C 0.398 2.009 0.285
O 0.182 0.967 -0.672
C 0.701 -0.225 -0.426
C 0.266 -1.204 -1.468
O -1.711 -1.038 1.427
S 1.648 -0.593 0.861
H 1.463 2.186 0.413
H -0.039 1.723 1.239
H -0.100 2.878 -0.127
H 0.299 -0.741 -2.453
H 0.886 -2.092 -1.439
H -0.769 -1.477 -1.255
H -2.166 -1.487 2.139
H -0.776 -1.166 1.612

Changing bonds at start, saddle and product (Å; atoms numbered as listed): C3–O5 1.41, 1.65, 3.15; S6–H14 1.34, 1.67, 2.60; O5–H14 2.46, 1.19, 0.96


COC(C)(O)C1CCC1 → CC(=O)C1CCC1.CO (loss of methanol)

Start (Å)
C -0.867 0.382 0.481
O -0.107 1.076 1.450
O -1.644 -0.624 1.097
C -0.908 -1.676 1.695
C -1.880 1.303 -0.170
C 0.118 -0.165 -0.540
C 1.484 -0.747 -0.101
C 2.116 -0.085 -1.343
C 0.894 0.856 -1.404
H -0.727 1.507 2.042
H -0.071 -1.291 2.278
H -1.596 -2.200 2.352
H -0.534 -2.374 0.945
H -2.434 0.768 -0.939
H -1.379 2.161 -0.615
H -2.588 1.649 0.582
H -0.417 -0.873 -1.175
H 1.567 -1.827 -0.003
H 1.823 -0.270 0.815
H 2.139 -0.766 -2.192
H 3.097 0.373 -1.228
H 1.075 1.768 -0.836
H 0.484 1.108 -2.381

Saddle point (Å), 43.2 kcal/mol above the start
C -0.756 0.676 0.409
O -0.266 1.336 1.440
O -1.544 -0.436 1.464
C -1.047 -1.762 1.600
C -1.920 1.300 -0.317
C 0.205 -0.060 -0.486
C 1.552 -0.566 0.072
C 2.248 0.003 -1.183
C 1.010 0.893 -1.415
H -0.936 0.400 2.023
H 0.004 -1.764 1.886
H -1.634 -2.266 2.364
H -1.168 -2.290 0.656
H -2.396 0.597 -0.999
H -1.539 2.146 -0.890
H -2.642 1.667 0.406
H -0.314 -0.820 -1.073
H 1.652 -1.632 0.260
H 1.809 -0.002 0.967
H 2.346 -0.752 -1.961
H 3.204 0.501 -1.047
H 1.127 1.864 -0.936
H 0.650 1.025 -2.433

Product (Å), 5.5 kcal/mol from the start
C -0.601 1.069 0.372
O -0.427 1.147 1.573
O -1.998 -1.395 1.362
C -1.311 -2.583 1.712
C -1.797 1.685 -0.300
C 0.360 0.343 -0.523
C 1.679 -0.183 0.065
C 2.387 0.277 -1.229
C 1.188 1.207 -1.514
H -1.640 -0.679 1.892
H -0.228 -2.462 1.627
H -1.550 -2.906 2.727
H -1.631 -3.355 1.019
H -2.471 0.880 -0.599
H -1.499 2.220 -1.201
H -2.313 2.349 0.385
H -0.189 -0.432 -1.064
H 1.731 -1.237 0.325
H 1.966 0.414 0.928
H 2.435 -0.528 -1.961
H 3.369 0.734 -1.138
H 1.353 2.208 -1.114
H 0.830 1.284 -2.538

Bond lengths, start to saddle to product (Å; atoms in order): C1–O3 1.41, 1.72, 3.00; O2–H10 0.96, 1.29, 2.21; O3–H10 2.50, 1.18, 0.96